Calculated reaction energies (electronic energies, gas phase; reactants and products apart; closed-shell steps only)

# O=C=C1OC2=NC1CS2
* O=C=C([O-])C1C[S+]=C=N1, energy change -26.0 ± 2.1 kcal/mol
* O=C=C1C2CSC(=O)N12, energy change -64.7 ± 2.1 kcal/mol

# NCOC(=O)CC(=O)O
* C=N.O=C(O)CC(=O)O, energy change 19.5 ± 0.6 kcal/mol
* NCO/C(O)=C/C(=O)O, energy change 8.6 ± 0.6 kcal/mol
* O=C(O)CC1(O)NCO1, energy change 24.9 ± 0.6 kcal/mol
* NC1OC(=O)CC1(O)O, energy change 4.9 ± 0.6 kcal/mol

# CC/C=C(\Br)C(C)(C=O)NC
* CC/C=C(\Br)C(O)/C(C)=N/C, energy change -2.5 ± 0.8 kcal/mol
* C=C(NC)/C(Br)=C/CC.C=O, energy change 23.0 ± 0.8 kcal/mol

# C[C@@H](Br)[C@@H](O)OC(P)=C=O
* CC(Br)C=O.O=CC(=O)P, energy change 1.6 ± 0.7 kcal/mol
* C[C@@H](Br)[C@@H](O)OC(=P)C=O, energy change -10.7 ± 0.7 kcal/mol
* CC(Br)C=O.O=C=C(O)P, energy change 16.8 ± 0.7 kcal/mol
* C/C(Br)=C\O.O=CC(=O)P, energy change 10.8 ± 0.7 kcal/mol
* Br.C=CC(O)OC(P)=C=O, energy change 27.0 ± 0.7 kcal/mol

# Cc1ccc(F)o1
* C=C=C/C=C(\O)F, energy change 31.6 ± 0.5 kcal/mol
* CC=C=CC(=O)F, energy change 10.8 ± 0.5 kcal/mol
* C=C1C=CC(F)O1, energy change 6.8 ± 0.5 kcal/mol
* C=C=CCC(=O)F, energy change 13.9 ± 0.5 kcal/mol

# FC(S)OCS.O/C=C(\F)CP
* O[C@@H](S[C@H](F)OCS)[C@@H](F)CP, energy change -22.7 ± 0.8 kcal/mol
* O[C@@H](SCO[C@@H](F)S)[C@@H](F)CP, energy change -21.3 ± 0.8 kcal/mol